Calculated reaction energies (electronic energies, gas phase; reactants and products apart; machine-learned potential, ±3 kJ/mol)

# C1N[C@H]1[C@H]1CO1.N

| product | reaction energy (kJ/mol) | kind |
|---|---|---|
| NC[C@@H](O)[C@H]1CN1 | -124 |  |

* * *

# CC(Cl)(C#CO)C(C)(C)SN

| product | reaction energy (kJ/mol) | kind |
|---|---|---|
| CC(Cl)(C=C=O)C(C)(C)SN | -130 |  |
| CC1(Cl)/C(=C\O)S(=N)C1(C)C | -17 |  |
| C=C(C)SN.CC(Cl)=C=CO | 56 |  |
| CC(O)=C=C(Cl)C(C)(C)SN | -63 | [1,3] shift of a group |

* * *

# C/C=C\OBr.N#CSCC=S

| product | reaction energy (kJ/mol) | kind |
|---|---|---|
| CC(C=O)/N=C(\Br)SCC=S | -226 |  |
| C=CC(OBr)SCCSC#N | -98 | addition |
| C=CC(OBr)C(=N)SCC=S | -54 | addition |